Isomers by computed energy, kcal/mol (electronic energies, gas phase; best shapes found; from a machine-learned potential, ±0.5 kcal/mol)

isomer,energy
CCCC(=O)OC(C)=O,0
CC/C=C(/O)OC(C)=O,18
C=C(O)OC(=O)CCC,19